Easiest reactions found, calculated (gas phase, no zero-point energy; relative to separate molecules; products apart, ions in contact; closed-shell steps only; machine-learned potential)

{"reactant": "O=C=C[C@@H]1O[C@@H]1O", "reactions_kcal_mol": [{"product": "O=C1C=CC(O)O1", "barrier": 25.7, "reaction_energy": -44.2, "error": 0.3, "type": "[1,3] shift of a group"}, {"product": "O=C=C=CC(O)O", "barrier": 36.8, "reaction_energy": 1.9, "error": 0.3}, {"product": "O=C=CC(O)C=O", "barrier": 39.8, "reaction_energy": -16.2, "error": 0.3}, {"product": "O=C=CCC(=O)O", "barrier": 41.4, "reaction_energy": -40.6, "error": 0.3}, {"product": "O=C=CC(=O)CO", "barrier": 56.3, "reaction_energy": -27.3, "error": 0.3}, {"product": "O=C/C=C/OC=O", "barrier": 57.3, "reaction_energy": -28.1, "error": 0.3}, {"product": "C#COC(O)C=O", "barrier": 70.3, "reaction_energy": 22.1, "error": 0.3}]}

{"reactant": "CN(O)C(Cl)Br", "reactions_kcal_mol": [{"product": "CN(Br)C(O)Cl", "barrier": 52.1, "reaction_energy": -17.8, "error": 0.6}, {"product": "C=NC(Cl)Br.O", "barrier": 65.0, "reaction_energy": -16.8, "error": 0.4, "type": "loss of water"}, {"product": "C/N=C(\\Cl)Br.O", "barrier": 65.1, "reaction_energy": -24.1, "error": 0.4, "type": "loss of water"}, {"product": "CC(Cl)N(O)Br", "barrier": 80.4, "reaction_energy": 10.2, "error": 0.4}]}

{"reactant": "C[C@@H](CO)[Si@@H](C)OCCO", "reactions_kcal_mol": [{"product": "C.CC(CO)[SiH]1OCCO1", "barrier": 45.8, "reaction_energy": -17.1, "error": 0.7, "type": "loss of methane"}, {"product": "C=C(C)[SiH](C)OCCO.O", "barrier": 68.5, "reaction_energy": 10.6, "error": 0.7, "type": "loss of water"}, {"product": "C=CO.C[C@@H](CO)[Si@@H](C)O", "barrier": 74.8, "reaction_energy": 9.7, "error": 0.7}, {"product": "C=CO[Si@H](C)[C@@H](C)CO.O", "barrier": 77.5, "reaction_energy": 11.0, "error": 0.7, "type": "loss of water"}, {"product": "C=O.CC[SiH](C)OCCO", "barrier": 88.4, "reaction_energy": 19.0, "error": 0.7, "type": "loss of formaldehyde"}, {"product": "C=[SiH]OCCO.CCCO", "barrier": 96.5, "reaction_energy": 56.3, "error": 0.7}]}

{"reactant": "CSC1C(=O)OC([O-])=C1OC(C)=O", "reactions_kcal_mol": [{"product": "CS/C=C(/[C-]=O)OC(C)=O.O=C=O", "barrier": 48.2, "reaction_energy": 46.1, "error": 0.9, "type": "retro-[3+2] cycloaddition"}]}

{"reactant": "C[SiH2]/C=C(\\C)C/C(C)=N\\N", "reactions_kcal_mol": [{"product": "C[SiH2]C[C@@]1(C)C[C@@]1(C)N=N", "barrier": 42.9, "reaction_energy": 14.2, "error": 0.7}, {"product": "C[SiH2]CC1(C)CC(C)=NN1", "barrier": 46.3, "reaction_energy": -16.3, "error": 0.7}]}

{"reactant": "CC1=C(Cl)COO1", "reactions_kcal_mol": [{"product": "CC(=O)C1(Cl)CO1", "barrier": 17.6, "reaction_energy": -46.9, "error": 2.1, "type": "[1,3] shift of a group"}]}

{"reactant": "C/N=C(/S)[NH2+][BH2-]C1=C(C)CO1", "reactions_kcal_mol": [{"product": "C/N=C(/[S-])[NH2+][BH2-]C1=[O+]CC1C", "barrier": 17.0, "reaction_energy": 6.5, "error": 0.8, "type": "[1,6] hydrogen shift"}, {"product": "CC1=C(BN)OC1.CN=C=S.[H][H]", "barrier": 34.7, "reaction_energy": -4.9, "error": 0.8}]}

{"reactant": "CC=C=C(C)Br.N=C1C=CC=C1", "reactions_kcal_mol": [{"product": "C/C(Br)=C1/[C@@H]2C=C[C@@H](C2=N)[C@@H]1C", "barrier": 16.5, "reaction_energy": -39.5, "error": 0.9, "type": "[4+2] cycloaddition"}]}

{"reactant": "COC(=C=S)C(C)F", "reactions_kcal_mol": [{"product": "C=[O+]/C(=C/[S-])C(C)F", "barrier": 39.0, "reaction_energy": 25.9, "error": 2.1, "type": "[1,4] hydrogen shift"}, {"product": "C/C=C(\\OC)C(F)=S", "barrier": 49.2, "reaction_energy": -14.0, "error": 0.6, "type": "[1,3] shift of a group"}, {"product": "C=O.CC(F)C#CS", "barrier": 53.9, "reaction_energy": 21.9, "error": 0.6, "type": "loss of formaldehyde"}, {"product": "C=CC(=C=S)OC.F", "barrier": 56.7, "reaction_energy": 11.6, "error": 0.6, "type": "loss of hydrogen fluoride"}, {"product": "C=CF.COC#CS", "barrier": 64.5, "reaction_energy": 44.6, "error": 0.6}, {"product": "CO/C(=C\\F)C(C)=S", "barrier": 73.5, "reaction_energy": -5.7, "error": 0.6, "type": "[1,3] shift of a group"}]}

{"reactant": "O=C1N=C2COC12", "reactions_kcal_mol": [{"product": "O=C=NC1=COC1", "barrier": 10.5, "reaction_energy": -48.2, "error": 0.5, "type": "ring opening"}, {"product": "N#CCOC=C=O", "barrier": 22.7, "reaction_energy": -40.9, "error": 0.5}]}

{"reactant": "CC=C=C(F)C(F)F", "reactions_kcal_mol": [{"product": "C/C=C(F)/C(F)=C/F", "barrier": 65.3, "reaction_energy": -9.6, "error": 0.6, "type": "[1,3] shift of a group"}, {"product": "CC(F)C#CC(F)F", "barrier": 65.6, "reaction_energy": 0.3, "error": 0.6, "type": "[1,3] shift of a group"}, {"product": "C=CC#CC(F)F.F", "barrier": 71.9, "reaction_energy": 11.2, "error": 0.6, "type": "loss of hydrogen fluoride"}, {"product": "CC#C/C(F)=C\\F.F", "barrier": 73.7, "reaction_energy": 16.4, "error": 0.7, "type": "loss of hydrogen fluoride"}, {"product": "C/C=C1\\C(F)C1(F)F", "barrier": 78.4, "reaction_energy": 13.2, "error": 0.6}, {"product": "CC=C=C=C(F)F.F", "barrier": 82.9, "reaction_energy": 23.1, "error": 0.6, "type": "loss of hydrogen fluoride"}, {"product": "C=CC#CF.FCF", "barrier": 105.4, "reaction_energy": 39.3, "error": 0.6}]}

{"reactant": "C/C=C1\\N=CSC(N)N1CC", "reactions_kcal_mol": [{"product": "C/C=C(\\N=C/S)N(C=N)CC", "barrier": 22.5, "reaction_energy": 6.6, "error": 0.8}]}